Substituent effects on [R]CC=[NH2+] ([1,2] hydrogen shift), calculated (gas phase, electronic energies; lowest routes found; machine-learned potential)

R = 2-furyl: [NH2+]=CCc1ccco1 → NC/C=C1\C=CC=[O+]1

| R | barrier (kcal/mol) | reaction energy (kcal/mol) |
|---|---|---|
| 4-aminophenyl | 30.6 ± 0.7 | 9.9 ± 0.7 |
| 2-furyl | 35.5 ± 0.6 | 17.7 ± 0.6 |
| fluoro | 53.6 ± 0.3 | 51.2 ± 0.3 |
| bromo | 50.0 ± 0.3 | 48.1 ± 0.3 |
| 4-fluorophenyl | 38.0 ± 0.7 | 26.2 ± 0.7 |
| dimethylamino | 28.1 ± 0.4 | -4.8 ± 0.4 |